Loss of acetylene, calculated (gas phase, no zero-point energy; closed-shell steps only)

(barrier; kJ/mol)
- C#CC(Cl)/C=C(/C)O → C#C.CC(=O)/C=C\Cl: 230 ± 2
- C=CCN=C=C(CCC)SC → C#C.C=N/C=C(/CCC)SC: 281 ± 3
- C=CC/C(=C\C)C(=C)C → C#C.C=C(C)C(=C)CC: 301 ± 2
- C#C/C(O)=N/C(C)=O → C#C.CC(=O)N=C=O: 359 ± 2